Isomers by computed energy, kcal/mol (gas phase, no zero-point energy; best shapes found)

isomer,energy
C=C(F)C=C=O,0.0
FC1=C[C]OC1,42.0 ± 0.4
FC1=C[C@H]2O[C@@H]12,51.2 ± 0.4

isomer,energy
C/C(O)=C1\SCSC1(N)CF,0.0
CSC(N)(CF)C(=S)C(C)=O,8.0 ± 0.8
C=C(O)C(=S)C(N)(CF)SC,15.8 ± 0.8
CSC(N)(CF)C1=C(O)CS1,18.5 ± 0.8
CS[C@]1(CF)N[C@@](C)(O)C1=S,20.7 ± 0.8

isomer,energy
C=C(C)/N=C/C#[N+][S-],0.0
C=C(C)N=C=CN=S,15.8 ± 2.1
CC(C)=NC#CN=S,19.8 ± 0.6
CC(C)=N[C-]1C2=N[S+]21,54.3 ± 2.1

isomer,energy
C[C@H]1C[C@H](C)BO1,0.0
BO[C@]1(C)C[C@@H]1C,32.9 ± 0.5
C=C1[BH2-][OH+]C(C)C1,49.2 ± 0.5
C[C@H]1C[C@@]2(C)[BH2-][O+]12,61.8 ± 0.5

isomer,energy
C=C(C)C(Cl)OCC(=O)F,0.0
C=C(C)[C@]1(Cl)OC[C@@H](F)O1,4.2 ± 0.7
CC(C)=C(Cl)OC(F)C=O,16.0 ± 0.7

isomer,energy
NC1(F)CCCC1=O,0.0
N[C@H]1C(=O)CC[C@H]1F,5.8 ± 0.6
NC1=C(O)CCC1F,10.8 ± 0.6
N[C@H]1C(O)=CC[C@H]1F,14.3 ± 0.6
O[C@]12CC[C@@H](F)[C@H]1N2,29.1 ± 0.6

isomer,energy
O=CC(NP)C(=S)Cl,0.0
O=C[C@H]1NP[C@]1(S)Cl,0.4 ± 0.6
O/C=C/NPC(=S)Cl,0.7 ± 0.6
O/C=C\N/P=C(/S)Cl,0.8 ± 0.6
[O-]/C=C\NPC(=[SH+])Cl,27.7 ± 2.1
O=C/C=[NH+]/PC([S-])Cl,32.8 ± 2.1

isomer,energy
C=C1SCC1(C)Cl,0.0
C=C(C)C(=S)CCl,1.6 ± 0.5
CC1=C(CCl)SC1,3.3 ± 0.5

isomer,energy
C=C1CNC(=O)N1CC,0.0
CC/N=C1/CNC(=O)C1,7.5 ± 0.6
C=C1CN=C(O)N1CC,17.4 ± 0.6
CC/N=C(/C)CN=C=O,21.3 ± 0.6
C=C(CN=C=O)NCC,21.6 ± 0.6
CC/[NH+]=C1\CN=C([O-])C1,49.1 ± 0.6
C=C(/C=N\[C-]=O)[NH2+]CC,76.5 ± 0.6

isomer,energy
C=C=C=C(F)/C=C/C=O,0.0
CC#C/C(F)=C1\C=CO1,21.6 ± 0.7
C=C=C=C(F)C1C=CO1,31.4 ± 0.7
F[C@]12C#CC[C@@H]3O[C@H]1[C@@H]32,49.2 ± 0.7
F/C1=C\O/C=C\CC#C1,59.1 ± 0.7